[R]C=[N+](C)[O-] ([1,3] hydrogen shift): computed barriers for 14 substituents R (electronic energies, gas phase; lowest routes found)

R = chloromethyl: C/[N+]([O-])=C\CCl → CN(O)[C]CCl

barrier, kJ/mol
CS/C=[N+](\C)[O-] → CS[C]N(C)O: 177 ± 2
Cc1ccc(/C=[N+](\C)[O-])cc1 → Cc1ccc([C]N(C)O)cc1: 202 ± 3
C=[N+](C)[O-] → [CH]N(C)O: 220 ± 1
C/[N+]([O-])=C\c1ccc(F)cc1 → CN(O)[C]c1ccc(F)cc1: 201 ± 3
C/[N+]([O-])=C\C1CO1 → CN(O)[C]C1CO1: 201 ± 2
C/[N+]([O-])=C\CO → CN(O)[C]CO: 210 ± 2
C/[N+]([O-])=C\Br → CN(O)[C]Br: 181 ± 2
C/[N+]([O-])=C\C#N → CN(O)[C]C#N: 210 ± 2
C/[N+]([O-])=C\c1ccccc1 → CN(O)[C]c1ccccc1: 202 ± 3
C/[N+]([O-])=C\c1cccs1 → CN(O)[C]c1cccs1: 200 ± 3
C/[N+]([O-])=C\Cl → CN(O)[C]Cl: 184 ± 2
C/[N+]([O-])=C\CCl → CN(O)[C]CCl: 209 ± 2
CC(=O)C/C=[N+](\C)[O-] → CC(=O)C[C]N(C)O: 202 ± 2
C/[N+]([O-])=C\c1ccc(C(F)(F)F)cc1 → CN(O)[C]c1ccc(C(F)(F)F)cc1: 202 ± 4